Calculated reactions (gas phase, no zero-point energy; reactants and products apart; closed-shell steps only; from a machine-learned potential, ±3 kJ/mol)

reactant: CNC1P(C)[CH2:3]1.C[C:1]1=[C:2](F)C1F
product: CN[C@H]1P(C)[C@H:3]1[C:1]1(C)[C@H](F)[C@H:2]1F
bonds: broken C3–H4; formed C1–C3, C2–H4
barrier: 349 kJ/mol
reaction energy: -169 kJ/mol


reactant: N[C:2](C(O)CO[PH:3]S)=[CH2:1]
product: N[C@H:2]1[C@H](O)CO[P:3](S)[CH2:1]1
bonds: broken P3–H4; formed C1–P3, C2–H4
barrier: 179 kJ/mol
reaction energy: -82 kJ/mol

reactant: OC(COPS)C(=[CH2:1])[NH2:2]
product: OC(COPS)C(=[CH-:1])[NH3+:2]
bonds: broken C1–H3; formed N2–H3
barrier: 313 kJ/mol
reaction energy: +281 kJ/mol

reactant: C=C(N)[CH:1]([OH:2])[CH2:3]OPS
product: C=C(N)[CH:1]=[O:2].SPO[CH3:3]
bonds: broken C1–C3, O2–H4; formed C3–H4
barrier: 440 kJ/mol
reaction energy: +58 kJ/mol


reactant: C#C/[CH:1]=[CH:2]/C(C)=O.[N+](#[CH:3])[O-:4]
product: C#C[C@@H:1]1[C@@H:2](C(C)=O)[O:4]N=[CH:3]1
bonds: formed C1–C3, C2–O4
barrier: 42 kJ/mol
reaction energy: -166 kJ/mol

reactant: CC(=O)/C=C/[C:1]#[CH:2].[N+](#[CH:3])[O-:4]
product: CC(=O)/C=C/[c:1]1[cH:2][cH:3]n[o:4]1
bonds: formed C1–O4, C2–C3
barrier: 54 kJ/mol
reaction energy: -343 kJ/mol

reactant: CC(=O)/C=C/[C:1]#[CH:2].[N+](#[CH:3])[O-:4]
product: CC(=O)/C=C/[c:1]1[cH:2][o:4]n[cH:3]1
bonds: formed C1–C3, C2–O4
barrier: 62 kJ/mol
reaction energy: -333 kJ/mol


reactant: CC(/C=[CH:1]/CF)=[O:2].O[CH:4]=[O:3]
product: CC1=C[C@@H:1](CF)[O:3][C@H:4](O)[O:2]1
bonds: formed C1–O3, O2–C4
barrier: 110 kJ/mol
reaction energy: -9 kJ/mol

reactant: C(=[O:3])[OH:4].CC(=O)/[CH:2]=[CH:1]/CF
product: CC(=O)[CH2:2][CH:1](CF)[O:3]C=[O:4]
bonds: broken O4–H5; formed C1–O3, C2–H5
barrier: 121 kJ/mol
reaction energy: -68 kJ/mol

reactant: FC/C=C/C(=[O:1])[CH3:2].O[CH:4]=[O:3]
product: O[CH:4]([O:1]C(/C=C/CF)=[CH2:2])[OH:3]
bonds: broken C2–H5; formed O1–C4, H5–O3
barrier: 157 kJ/mol
reaction energy: +42 kJ/mol

reactant: C(=[O:3])[OH:4].CC(=O)/[CH:2]=[CH:1]/CF
product: CC(=O)[CH:2]([CH2:1]CF)[O:3]C=[O:4]
bonds: broken O4–H5; formed C1–H5, C2–O3
barrier: 164 kJ/mol
reaction energy: -57 kJ/mol

reactant: CC(/C=[CH:1]/CF)=[O:2].O=[CH:3]O
product: C/C(=C/[CH:1](CF)[C:3](=O)O)[OH:2]
bonds: broken C3–H4; formed C1–C3, O2–H4
barrier: 187 kJ/mol
reaction energy: -83 kJ/mol

reactant: CC(=O)/[CH:1]=C/[CH2:2]F.O[CH:4]=[O:3]
product: CC(=O)[CH:1](/C=[CH:2]\F)[O:3][CH2:4]O
bonds: broken C2–H5; formed C1–O3, H5–C4
barrier: 241 kJ/mol
reaction energy: +52 kJ/mol